Calculated reactions and barriers (gas phase, no zero-point energy; reactants and products apart; ±0.8 kcal/mol)

C/C(=C\N)CN.CN[CH:1]=C(O)[OH:2] → C/C(=C\N)CN.CN[CH2:1]C(O)=[O:2] (hydrogen shift, carried by another molecule): broken O2–H3; formed C1–H3; activation energy 19.2 kcal/mol   reaction energy -22.0 kcal/mol